Retro-[2+2] cycloaddition: 12 computed examples (gas phase, electronic energies; products apart; closed-shell steps only; machine-learned potential)

barrier, reaction energy in kcal/mol
C[C@H]1C(=N)CC=C[C@]12CC=N2 | C#N.C=C1C=CCC(=N)C1C | 40.5 ± 2.1 | -1.5 ± 0.8
C=CC1(N)OCO1 | C=CC(N)=O.C=O | 21.4 ± 0.5 | -12.0 ± 0.5
O=C1ON=C1Cl | N#CCl.O=C=O | 25.3 ± 2.0 | -63.9 ± 0.4
CC=C=NN1CON1 | C=O.CC=C=NN=N | 25.4 ± 2.1 | -33.1 ± 0.6
C[C@H](F)[C@@]1(C)C(=O)C[C@H]1C | C/C=C(/C)C(C)F.C=C=O | 57.1 ± 0.7 | +26.2 ± 0.7
CCN1OCC1(CCl)OC | C=O.CC/N=C(\CCl)OC | 40.1 ± 2.1 | -30.8 ± 0.7
C[C@@]1(Br)[C@@H]([SiH3])O[C@]1(C)O | C/C(O)=C(\C)Br.O=C[SiH3] | 50.4 ± 0.7 | +18.1 ± 0.6
CC[C@]1(O)C[C@@H](C)O1 | C=CC.CCC(=O)O | 52.3 ± 0.3 | -5.8 ± 0.3
C/N=C1\COC1Cl | C=C=NC.O=CCl | 52.6 ± 2.1 | +5.4 ± 0.5
C[C@]1(Br)OC[C@]12CCCS2 | C=C1CCCS1.CC(=O)Br | 63.8 ± 0.7 | -2.2 ± 0.7
C[C@H]1PC(=O)[C@H]1CCl | C/C=C\CCl.O=C=P | 54.6 ± 0.6 | +18.8 ± 0.6
CCN1OCC1(CCl)OC | C=O.CC/N=C(/CCl)OC | 38.0 ± 2.1 | -27.3 ± 0.7